Calculated reactions and barriers (electronic energies, gas phase; reactants and products apart; closed-shell steps only; machine-learned potential)

C[C@H](P)N(C)O[C@H]1[CH2:1][C@H:2]1[OH:3] → C[C@H](P)N(C)O[C@@H]([CH3:1])[CH:2]=[O:3] (rearrangement): broken C1–C2, O3–H4; formed C1–H4; barrier 58 ± 2 kcal/mol   reaction energy -21 ± 1 kcal/mol

---

C1CC(=[CH2:1])[C:2]2(C[O:3]2)O1 → C1CC2=[C:2](C[O:3][CH2:1]2)O1 ([1,3] shift of a group): broken C2–O3; formed C1–O3; barrier 49 ± 1 kcal/mol   reaction energy -8 ± 1 kcal/mol

C=C1CC[O:1][C:2]12[CH2:3][O:4]2 → C=C1CC[O:1][CH2:3][C:2]1=[O:4] (rearrangement): broken O1–C2, C3–O4; formed O1–C3; barrier 62 ± 1 kcal/mol   reaction energy -21 ± 1 kcal/mol

C=[C:1]1CCO[C:2]12[CH2:3][O:4]2 → C=[C:1]1CCO[C:2](=[O:4])[CH2:3]1 (rearrangement): broken C1–C2, C3–O4; formed C1–C3; barrier 71 ± 2 kcal/mol   reaction energy -38 ± 1 kcal/mol

C=C1C2(CO2)[O:3][CH2:2][CH2:1]1 → C=C(C1([OH:3])CO1)[CH:1]=[CH2:2] (rearrangement): broken C1–H4, C2–O3; formed O3–H4; barrier 85 ± 1 kcal/mol   reaction energy 6 ± 1 kcal/mol

C1C(=[CH2:1])[C:4]2(CO2)[O:3][CH2:2]1 → C(/C([CH3:1])=[C:4]1\CO1)[CH:2]=[O:3] (rearrangement): broken C2–H5, O3–C4; formed C1–H5; barrier 86 ± 1 kcal/mol   reaction energy 11 ± 1 kcal/mol

C1C(=[CH2:1])[C:4]2(CO2)[O:3][CH2:2]1 → C(/C([CH3:1])=[C:4]1/CO1)[CH:2]=[O:3] (rearrangement): broken C2–H5, O3–C4; formed C1–H5; barrier 87 ± 1 kcal/mol   reaction energy 10 ± 1 kcal/mol

---

C[C@H]1C[C@H:1](O)[C@H:2]1[O:3][NH2:4] → C[C@@H](C[C@H:1](O)[NH2:4])[CH:2]=[O:3] (rearrangement): broken C1–C2, O3–N4; formed C1–N4; barrier 46 ± 2 kcal/mol   reaction energy -54 ± 1 kcal/mol

C[C@H:1]1[CH2:2][C@H:3](O)[C@H:4]1ON → C[CH:1]=[CH2:2].NO/[CH:4]=[CH:3]\O (retro-[2+2] cycloaddition): broken C1–C4, C2–C3; barrier 72 ± 2 kcal/mol   reaction energy 23 ± 1 kcal/mol

C[C@H]1[CH2:1][C@H:2](O)[C@H:3]1ON → CC(/[CH:1]=[CH:2]/O)[CH2:3]ON (rearrangement): broken C1–H4, C2–C3; formed C3–H4; barrier 76 ± 1 kcal/mol   reaction energy -1 ± 1 kcal/mol

C[C@@H]1C[C@@H:1]([OH:2])[C@@H:3]1ON → CC(C[CH:1]=[O:2])[CH2:3]ON (rearrangement): broken C1–C3, O2–H4; formed C3–H4; barrier 79 ± 1 kcal/mol   reaction energy -10 ± 1 kcal/mol

C[C@H]1C[C@H:1]([OH:2])[C@H:3]1ON → CC1C[CH:1]=[C:3]1ON.[OH2:2] (loss of water): broken C1–O2, C3–H4; formed O2–H4; barrier 80 ± 1 kcal/mol   reaction energy 15 ± 1 kcal/mol

C[C@H]1[C@@H](ON)[C@H:2]([OH:3])[CH2:1]1 → CC(C(ON)[CH:2]=[O:3])[CH3:1] (rearrangement): broken C1–C2, O3–H4; formed C1–H4; barrier 80 ± 1 kcal/mol   reaction energy -11 ± 1 kcal/mol

---

CN/[C:3](=C/[CH3:4])C[C:2](C)=[CH2:1] → CN[C:3]1(C=[CH2:4])C[C:2]1(C)[CH3:1] (rearrangement): broken C4–H5; formed C1–H5, C2–C3; barrier 47 ± 1 kcal/mol   reaction energy 13 ± 1 kcal/mol

C[C:2](C/C(=[CH:3]\C)[NH:4]C)=[CH2:1] → C[C@H:2]1C/C(=[N:4]/C)[C@@H:3](C)[CH2:1]1 (rearrangement): broken N4–H5; formed C1–C3, C2–H5; barrier 67 ± 2 kcal/mol   reaction energy -18 ± 1 kcal/mol

---

CC(=N)[BH-:1](C)[NH+:3]1C[C:2]1(F)CO → CC(=N)[B:1](C)[NH:3]C[CH:2](F)CO (rearrangement): broken B1–H4, C2–N3; formed H4–C2; barrier 55 ± 1 kcal/mol   reaction energy -39 ± 1 kcal/mol

---

C/C(CN(C)C)=[N:1]/[OH:2] → C/C(CN(C)C)=[NH+:1]/[O-:2] ([1,2] hydrogen shift): broken O2–H3; formed N1–H3; barrier 58 ± 1 kcal/mol   reaction energy 10 ± 1 kcal/mol

CN(C)C/C([CH3:1])=[N:2]\O → CN(C)CC(=[CH2:1])[NH:2]O ([1,3] hydrogen shift): broken C1–H3; formed N2–H3; barrier 69 ± 1 kcal/mol   reaction energy 12 ± 1 kcal/mol

CN(C)C/[C:1](C)=N\[OH:2] → CN(C)C[CH:1](C)N=[O:2] ([1,3] hydrogen shift): broken O2–H3; formed C1–H3; barrier 81 ± 1 kcal/mol   reaction energy 17 ± 1 kcal/mol

---

F[C:3]1=C(Cl)[NH:4]C1.OC(S)[C:1]#[C:2]S → O[C@@H](S)/[C:1](=[CH:2]\S)[C@@:3]1(F)C[N:4]=C1Cl (addition): broken N4–H5; formed C1–C3, C2–H5; barrier 18 ± 1 kcal/mol   reaction energy -56 ± 1 kcal/mol

F[C:3]1=[C:4](Cl)NC1.OC(S)[C:1]#C[SH:2] → O[C@@H](S)[C:1](=C=[S:2])[C@:3]1(F)CN[C@H:4]1Cl (addition): broken S2–H5; formed C1–C3, H5–C4; barrier 20 ± 1 kcal/mol   reaction energy -52 ± 1 kcal/mol

F[C:3]1=[C:4](Cl)NC1.O[CH:1](S)C#[C:2]S → O[C:1](S)=C=[C:2](S)[C@@:4]1(Cl)NC[C@@H:3]1F (addition): broken C1–H5; formed C2–C4, H5–C3; barrier 30 ± 1 kcal/mol   reaction energy -40 ± 1 kcal/mol

---

C[C@@H]1N[CH:1]=C[O:2][C@@:3]1(Cl)N=[O:4] → C[C@@H]1N[C@H:1](C=[O:2])[O:4]N=[C:3]1Cl ([3,3] sigmatropic shift): broken O2–C3; formed C1–O4; barrier 27 ± 1 kcal/mol   reaction energy -16 ± 1 kcal/mol

C[C@H]1[C@](Cl)([N:3]=[O:4])O[CH:2]=C[NH:1]1 → C[C@H]1[C@@]2(Cl)O[C@@H:2](C=[N:1]1)[O:4][NH:3]2 (rearrangement): broken N1–H5; formed C2–O4, N3–H5; barrier 32 ± 1 kcal/mol   reaction energy -15 ± 1 kcal/mol

C[C@H]1[C@](Cl)([N:3]=[O:4])O[CH:2]=C[NH:1]1 → C[C@H]1[C@@]2(Cl)O[C@@H:2](C=[N:1]1)[N:3]2[OH:4] (rearrangement): broken N1–H5; formed C2–N3, O4–H5; barrier 35 ± 1 kcal/mol   reaction energy -1 ± 1 kcal/mol

C[C@@H]1N[CH:1]=[CH:2]O[C@@]1(Cl)N=O → C[C@@H]1N[C:1][CH2:2]O[C@@]1(Cl)N=O ([1,2] hydrogen shift): broken C1–H3; formed C2–H3; barrier 59 ± 1 kcal/mol   reaction energy 32 ± 1 kcal/mol

O=N[C@]1(Cl)O[CH:4]=C[NH:3][C@H:2]1[CH3:1] → O=NC(Cl)(O[CH2:4]C=[NH:3])[CH:2]=[CH2:1] (rearrangement): broken C1–H5, C2–N3; formed C4–H5; barrier 70 ± 1 kcal/mol   reaction energy 20 ± 1 kcal/mol